Calculated start, saddle point and product (gas phase, electronic energies; machine-learned potential, ±0.07 eV)

Fc1ccc(-c2cc(C3CC3)on2)cc1 → C/C=C/c1cc(-c2ccc(F)cc2)no1

Start (Å)
C -0.8 -0.5 -0.0
C -1.6 -0.7 -1.0
O -1.4 0.2 -2.0
N -0.3 1.0 -1.6
C 0.1 0.6 -0.4
C -2.7 -1.6 -1.3
C -2.4 -3.1 -1.5
C -3.1 -2.6 -0.2
C 1.2 1.3 0.3
C 1.8 2.4 -0.3
C 2.9 3.0 0.4
C 3.3 2.5 1.6
F 4.3 3.1 2.2
C 2.7 1.4 2.2
C 1.6 0.8 1.5
H -0.7 -1.0 0.9
H -3.5 -1.2 -1.9
H -2.9 -3.6 -2.2
H -1.3 -3.3 -1.4
H -2.5 -2.6 0.7
H -4.1 -2.8 -0.1
H 1.5 2.8 -1.2
H 3.4 3.8 -0.0
H 3.0 1.0 3.1
H 1.1 -0.1 1.9

Saddle point (Å), 2.69 eV above the start
C -0.4 -0.4 -0.2
C -1.2 -0.7 -1.4
O -1.0 0.4 -2.2
N -0.1 1.3 -1.6
C 0.2 0.8 -0.4
C -2.0 -1.7 -1.8
C -3.0 -4.0 -1.4
C -2.5 -2.7 -1.0
C 1.2 1.5 0.4
C 1.8 2.7 0.0
C 2.7 3.3 0.8
C 3.0 2.8 2.0
F 3.9 3.4 2.8
C 2.4 1.6 2.5
C 1.5 1.0 1.7
H -0.4 -1.1 0.6
H -2.4 -1.6 -2.8
H -3.5 -4.7 -0.6
H -3.4 -4.2 -2.4
H -2.1 -2.7 0.1
H -3.6 -2.6 -0.9
H 1.6 3.0 -1.0
H 3.2 4.2 0.5
H 2.7 1.2 3.5
H 1.0 0.1 2.1

Product (Å), -0.41 eV from the start
C -0.4 -0.4 -0.1
C -1.1 -0.7 -1.3
O -0.8 0.3 -2.2
N 0.2 1.1 -1.7
C 0.4 0.7 -0.4
C -2.1 -1.6 -1.7
C -3.6 -3.6 -1.3
C -2.6 -2.6 -0.9
C 1.3 1.4 0.4
C 1.9 2.6 -0.0
C 2.8 3.3 0.8
C 3.1 2.7 2.1
F 4.0 3.4 2.9
C 2.5 1.6 2.5
C 1.6 0.9 1.7
H -0.5 -1.0 0.8
H -2.4 -1.6 -2.8
H -3.2 -4.6 -1.2
H -3.8 -3.5 -2.4
H -2.3 -2.6 0.1
H -4.5 -3.5 -0.8
H 1.7 3.0 -1.0
H 3.3 4.2 0.5
H 2.8 1.2 3.5
H 1.1 0.0 2.0

Changing bonds at start, saddle and product (Å; atoms numbered as listed): C6–C7 1.51, 2.58, 2.50; C8–H21 1.08, 1.17, 2.14; C7–H21 2.22, 1.61, 1.09